Lowest calculated barriers found (gas phase, no zero-point energy; products apart; closed-shell steps only; from a machine-learned potential)

Reactant: CC(=S)C1CN1C
Product: C=NC/C=C(\C)S
Barrier: 46.6 ± 0.5 kcal/mol
Reaction energy: -6.6 ± 0.5 kcal/mol

Reactant: CC(=S)C1CN1C
Product: C=NCCC(C)=S
Barrier: 59.5 ± 2.1 kcal/mol
Reaction energy: -12.2 ± 0.5 kcal/mol

Reactant: CC(=S)C1CN1C
Product: C=C(S)C1CN1C
Barrier: 60.1 ± 0.5 kcal/mol
Reaction energy: 5.6 ± 0.5 kcal/mol

Reactant: CC(=S)C1CN1C
Product: C/C(S)=C1/CN1C
Barrier: 62.9 ± 0.5 kcal/mol
Reaction energy: 13.0 ± 0.5 kcal/mol

Reactant: CC(=S)C1CN1C
Product: CC(=S)C1[CH-][NH+]1C
Barrier: 67.1 ± 0.5 kcal/mol
Reaction energy: 47.5 ± 0.5 kcal/mol

Reactant: CC(=S)C1CN1C
Product: C=NC(C)C(C)=S
Barrier: 69.2 ± 2.1 kcal/mol
Reaction energy: -13.2 ± 0.5 kcal/mol

---

Reactant: FC#CN1C[C@@H]2C[C@@H]21
Product: C=CC/C=N/C#CF
Barrier: 38.5 ± 2.1 kcal/mol
Reaction energy: -23.7 ± 0.6 kcal/mol

Reactant: FC#CN1C[C@@H]2C[C@@H]21
Product: FC=C=NCC1C=C1
Barrier: 48.2 ± 0.6 kcal/mol
Reaction energy: -8.4 ± 0.6 kcal/mol

Reactant: FC#CN1C[C@@H]2C[C@@H]21
Product: FC1=C=NCC=CC1
Barrier: 60.5 ± 0.6 kcal/mol
Reaction energy: -46.3 ± 0.6 kcal/mol

Reactant: FC#CN1C[C@@H]2C[C@@H]21
Product: C=CC1CN1C#CF
Barrier: 72.1 ± 0.6 kcal/mol
Reaction energy: -5.7 ± 0.6 kcal/mol

---

Reactant: CC(CF)/C(O)=C\S
Product: CC(CF)C(=O)CS
Barrier: 55.8 ± 0.6 kcal/mol
Reaction energy: -8.6 ± 0.6 kcal/mol

Reactant: CC(CF)/C(O)=C\S
Product: C=C(C)/C(O)=C\S.F
Barrier: 63.3 ± 0.6 kcal/mol
Reaction energy: 12.9 ± 0.6 kcal/mol

Reactant: CC(CF)/C(O)=C\S
Product: C[C@@H](CF)[C@H](O)C=S
Barrier: 65.9 ± 0.6 kcal/mol
Reaction energy: 0.8 ± 0.6 kcal/mol

Reactant: CC(CF)/C(O)=C\S
Product: C.O/C(C=S)=C/CF
Barrier: 73.7 ± 0.6 kcal/mol
Reaction energy: 16.0 ± 0.6 kcal/mol

Reactant: CC(CF)/C(O)=C\S
Product: C/C=C(/O)C=S.CF
Barrier: 76.9 ± 0.6 kcal/mol
Reaction energy: 17.6 ± 0.6 kcal/mol

Reactant: CC(CF)/C(O)=C\S
Product: CC(=C=CS)CF.O
Barrier: 81.5 ± 0.6 kcal/mol
Reaction energy: 28.3 ± 0.6 kcal/mol